Calculated reactions (gas phase, electronic energies; relative to separate molecules; closed-shell steps only; from a machine-learned potential)

C=CC(F)(CF)CCl
  C=C/C(=C/Cl)CF.F   barrier 262 ± 2 kJ/mol  (loss of hydrogen fluoride)
  C=C/C(=C/F)CCl.F   barrier 273 ± 2 kJ/mol  (loss of hydrogen fluoride)
  C=CCC(F)(Cl)CF   barrier 308 ± 2 kJ/mol
  C=C=C(CF)CCl.F   barrier 310 ± 2 kJ/mol  (loss of hydrogen fluoride)
  C[C@H]1[C@H](Cl)[C@@]1(F)CF   barrier 318 ± 2 kJ/mol
  C=CC(F)(Cl)CCF   barrier 323 ± 2 kJ/mol
  FC[C@H]1C[C@@]1(F)CCl   barrier 337 ± 2 kJ/mol
  FC[C@]1(F)CC[C@@H]1Cl   barrier 340 ± 9 kJ/mol

CO[C@](C)(CF)[C@H](C)N
  C=CC(C)(CF)OC.N   barrier 301 ± 3 kJ/mol  (loss of ammonia)
  C=C(CF)C(C)N.CO   barrier 302 ± 3 kJ/mol  (loss of methanol)
  C.COC(C)(C=N)CF   barrier 356 ± 9 kJ/mol  (loss of methane)
  CO[C@](C)(N)[C@H](C)CF   barrier 365 ± 3 kJ/mol

C[C@]1(CO)C[C@H](N=O)O1
  C=C(C)CO.O=CN=O   barrier 214 ± 3 kJ/mol  (retro-[2+2] cycloaddition)
  C=CN=O.CC(=O)CO   barrier 278 ± 3 kJ/mol  (retro-[2+2] cycloaddition)
  C[C@]1(O)CC[C@H](N=O)O1   barrier 377 ± 3 kJ/mol
  C[C@]1(CO)[CH-][C@H](N=O)[OH+]1   barrier 414 ± 3 kJ/mol  (hydrogen shift)

BrC1=COPS1.C=C(Br)C#N
  C=C(Br)C1=NPOC1C(=S)Br   barrier 209 ± 9 kJ/mol
  Br[C@]12C[C@]3(Br)SPO[C@@H]3C1=N2   barrier 236 ± 9 kJ/mol
  C=C=C=NC1OPSC1(Br)Br   barrier 270 ± 9 kJ/mol

C/C=C(/N)C#CC(C)O
  C=CC(N)=C=CC(C)O   barrier 197 ± 3 kJ/mol  ([1,5] hydrogen shift)
  C#C/C(N)=C\C.CC=O   barrier 326 ± 3 kJ/mol  (loss of acetaldehyde)
  C/C=C(N)\C=C1\OC1C   barrier 330 ± 3 kJ/mol
  CC(O)C1=C=C(N)CC1   barrier 401 ± 3 kJ/mol
  C[C@H]1C[C@@H](O)C=C=C1N   barrier 566 ± 3 kJ/mol

CC(=N)SP.CSSCS
  CSSCSC(C)(N)SP   barrier 103 ± 3 kJ/mol  (addition)